Addition, calculated (gas phase, electronic energies; relative to separate molecules; closed-shell steps only)

(reaction energy, barrier; eV)
- O/C=C\CCO.O=CO → O=COC(O)CCCO: -0.68 ± 0.02, 1.36 ± 0.02
- BC.N#C/C=C\O → CBC(O)C=C=N: +0.01 ± 0.02, 2.76 ± 0.02
- CC(=O)/C=C\O.CNC → CNCC(C)(O)/C=C\O: -0.11 ± 0.03, 3.22 ± 0.03
- CO.CS/C=C\O → COC(CO)SC: -0.49 ± 0.02, 2.71 ± 0.02
- Nc1ccccc1.O/C=C\C(F)(F)F → NC1=CCC=CC1/C(O)=C/C(F)(F)F: +0.33 ± 0.04, 2.74 ± 0.04
- O/C=C\c1cccs1.[SiH4] → O/C=C\C1([SiH3])C=CCS1: -0.11 ± 0.03, 1.97 ± 0.03